Calculated reaction energies (electronic energies, gas phase; products apart; closed-shell steps only; ±0.6 kcal/mol)

reaction, reaction energy (kcal/mol)
CC1(CF)OC=C1Cl>>C/C(CF)=C(\Cl)C=O,-23.4
CC1(CF)OC=C1Cl>>C/C(CF)=C(/Cl)C=O,-22.3
N=CCC1=CCC1N>>C=C/C(=C/N)CC=N,-17.0
N=CCC1=CCC1N>>C=C/C(=C\N)CC=N,-13.2
N=CCC1=CCC1N>>N=CCC1=C[CH-]C1[NH3+],58.9
N=CCC1=CCC1N>>N[C@H]1C[C@H]2NCC=C12,2.5
N=CCC1=CCC1N>>N=CC[C@]12CC[C@H]1N2,9.2
N=CCC1=CCC1N>>C/C=C(\C=N)CC=N,-15.0
C=COC[C@]1(C)C(=S)C[C@@H]1N>>C=CO[C@H]1C(=S)C[C@H](N)[C@H]1C,-15.9
C=COC[C@]1(C)C(=S)C[C@@H]1N>>C#C.C[C@@]1(CO)C(=S)C[C@@H]1N,33.3